Calculated reactions, lowest barriers found (electronic energies, gas phase; reactants and products apart; closed-shell steps only; machine-learned potential)

Reactions of NC1C=CC1=O.NCOC[SiH3]

| product | barrier (eV) | reaction energy (eV) | kind |
|---|---|---|---|
| NCOC[SiH2][C@@H]1C[C@H](N)C1=O | 0.92 ± 0.03 | -1.64 ± 0.03 | addition |
| NCOC[SiH2]OC1=CCC1N | 2.48 ± 0.03 | -1.86 ± 0.03 | addition |
| NCOC[SiH2][C@@H]1C=C(O)[C@@H]1N | 2.92 ± 0.03 | -0.89 ± 0.03 | addition |
| NCO[C@@H]([SiH3])[C@@H]1CC(=O)[C@H]1N | 3.31 ± 0.04 | -1.23 ± 0.03 | addition |

Reactions of CS[Si](C)(Cl)C(=S)S

| product | barrier (eV) | reaction energy (eV) | kind |
|---|---|---|---|
| CS[Si](C)(Cl)SC=S | 2.39 ± 0.09 | -0.42 ± 0.02 |  |
| C[SH+][Si-](C)Cl.S=C=S | 2.61 ± 0.02 | +2.23 ± 0.02 |  |
| C=S.C[SiH](Cl)C(=S)S | 3.25 ± 0.02 | +2.23 ± 0.02 |  |
| C=[Si](SC)C(=S)S.Cl | 3.52 ± 0.02 | +3.51 ± 0.02 | loss of hydrogen chloride |